Easiest reactions found, calculated (gas phase, no zero-point energy; products apart; machine-learned potential)

{
 "reactant": "NN(S)CC(=O)Br",
 "reactions_kcal_mol": [
  {
   "product": "Br.O=C1CN(S)N1",
   "barrier": 32.6,
   "reaction_energy": 18.1,
   "error": 0.5,
   "type": "loss of hydrogen bromide"
  },
  {
   "product": "[NH3+]N([S-])CC(=O)Br",
   "barrier": 37.5,
   "reaction_energy": 23.8,
   "error": 0.5,
   "type": "[1,3] hydrogen shift"
  },
  {
   "product": "Br.NN1CC(=O)S1",
   "barrier": 39.4,
   "reaction_energy": 14.7,
   "error": 0.5,
   "type": "loss of hydrogen bromide"
  },
  {
   "product": "C=C(O)Br.N=NS",
   "barrier": 50.2,
   "reaction_energy": 30.0,
   "error": 0.5
  },
  {
   "product": "Br.NN(S)C=C=O",
   "barrier": 52.4,
   "reaction_energy": 36.5,
   "error": 0.5,
   "type": "loss of hydrogen bromide"
  },
  {
   "product": "NN1CC(O)(Br)S1",
   "barrier": 52.7,
   "reaction_energy": 16.9,
   "error": 0.6
  }
 ]
}

---

{
 "reactant": "COC1(C)NN(SC[SiH3])C1=S",
 "reactions_kcal_mol": [
  {
   "product": "COC(C)=N.[SiH3]CSN=C=S",
   "barrier": 38.1,
   "reaction_energy": -24.7,
   "error": 2.1,
   "type": "retro-[2+2] cycloaddition"
  },
  {
   "product": "COC1(C)NN=C1S.[SiH3]C=S",
   "barrier": 46.3,
   "reaction_energy": 29.6,
   "error": 0.8
  },
  {
   "product": "C=O.CC1=C(S)N(SC[SiH3])N1",
   "barrier": 55.9,
   "reaction_energy": 32.2,
   "error": 0.8,
   "type": "loss of formaldehyde"
  },
  {
   "product": "CNN(SC[SiH3])C(=S)C(C)=O",
   "barrier": 74.0,
   "reaction_energy": -16.7,
   "error": 0.8
  }
 ]
}